Easiest computed reactions found for CCC=[N+]=[N-], by partner (gas phase, electronic energies; relative to separate molecules; from a machine-learned potential, ±0.7 kcal/mol)

- cyclopentadiene → CC[C@@H]1N=N[C@@H]2C=CC[C@H]12 (barrier 13.3 kcal/mol, reaction energy -35.9 kcal/mol)
- 1-methoxybutadiene → CC[C@@H]1N=NC[C@@H]1/C=C\OC (barrier 14.1 kcal/mol, reaction energy -35.7 kcal/mol)
- methyl vinyl ether → CC[C@@H]1C[C@@H](OC)N=N1 (barrier 15.6 kcal/mol, reaction energy -37.7 kcal/mol)
- pyrrole → CC[C@@H]1N=N[C@H]2C=CN[C@H]21 (barrier 23.3 kcal/mol, reaction energy -16.6 kcal/mol)
- boron trifluoride → CCC(F)/N=N\B(F)F (barrier 25.5 kcal/mol, reaction energy +15.1 kcal/mol)
- water → CCC[N+](=[N-])O (barrier 39.0 kcal/mol, reaction energy +18.6 kcal/mol)